Lowest calculated barriers found (gas phase, no zero-point energy; reactants and products apart; closed-shell steps only; from a machine-learned potential, ±0.6 kcal/mol)

COC[C@@H]1CC[C@@]1(C)O
* COCC1=C(C)CC1.O, barrier 72 kcal/mol, reaction energy 17 kcal/mol  (loss of water)
* CCC(COC)C(C)=O, barrier 77 kcal/mol, reaction energy -17 kcal/mol
* C.COCC1CCC1=O, barrier 88 kcal/mol, reaction energy 8 kcal/mol  (loss of methane)

CC#C/N=C(\C=C/F)CC
* CCC1=CC(F)C(C)=C=N1, barrier 33 kcal/mol, reaction energy 4 kcal/mol  (ring closure (ring of 6))
* CC=C=NC(=C=CF)CC, barrier 57 kcal/mol, reaction energy 14 kcal/mol  ([1,5] hydrogen shift)

NCOP(=O)(O)O.c1cc[nH]c1
* NCOP(O)(O)(O)n1cccc1, barrier 31 kcal/mol, reaction energy 15 kcal/mol  (addition)

C=N[C@@]1([C@H](C)N)CO1
* C/N=C(\C=O)C(C)N, barrier 45 kcal/mol, reaction energy -14 kcal/mol
* CC(N)C1=NCCO1, barrier 54 kcal/mol, reaction energy -33 kcal/mol  ([1,3] shift of a group)
* C[C@@H]1NCN[C@]12CO2, barrier 57 kcal/mol, reaction energy -7 kcal/mol
* C/N=C1/CO1.CC=N, barrier 63 kcal/mol, reaction energy 26 kcal/mol
* C/N=C1\CO1.C=CN, barrier 64 kcal/mol, reaction energy 30 kcal/mol
* C/N=C1\CO1.CC=N, barrier 66 kcal/mol, reaction energy 27 kcal/mol